Loss of hydrogen chloride, calculated barrier and reaction energy (electronic energies, gas phase; products apart; closed-shell steps only; ±0.6 kcal/mol)

barrier, reaction energy in kcal/mol
C=C(C=O)COC(O)Cl>>C=C(C=O)COC=O.Cl  21.1  -4.1
COC(=C=C(Cl)/N=C/S)C=N>>COC(=C=N)C#C/N=C/S.Cl  44.4  +33.1
NC(=O)C(=O)CC(=O)Cl>>Cl.NC(=O)C(=O)C=C=O  45.5  +14.4
C[C@]1(Cl)CNB[C@H]1N>>CC1=CNBC1N.Cl  47.8  +19.8
C[C@@H]1CC[C@@](C)(Cl)CC1>>C=C1CCC(C)CC1.Cl  52.8  +21.3
C[C@@H](CCl)C[C@H](C)CO>>C=C(C)CC(C)CO.Cl  59.0  +15.7
C[C@H](O)CC[C@@H](Cl)[SiH2]Cl>>CC(O)C/C=C/[SiH2]Cl.Cl  60.4  +16.1
C[C@@H](CCl)C[C@H](C)CO>>CC(C)CC(C)C=O.Cl  66.8  +6.1
C=C(O)/C(SC)=C(\C)Cl>>C=C=C(SC)C(=C)O.Cl  72.9  +30.5
CC1(C)COC(C)(Cl)N1>>C=C1NC(C)(C)CO1.Cl  74.0  +20.7